Loss of ethane, calculated (gas phase, electronic energies; products apart; closed-shell steps only; ±3 kJ/mol)

(barrier, reaction energy; kJ/mol)
CCC(N)C1=CP1Cl>>CC.N=CC1=P(Cl)=C1  445  +88
CC[C@@H](N)P[C@H](C)Cl>>CC.CC(Cl)PC=N  443  +85
CCC(O)N(NC)[SiH2]C>>CC.CNN(C=O)[SiH2]C  363  -16
CCC1(S)C=C(C)BCS1>>CC.CC1=CC(=S)SCB1  321  +39
CCC(O)/C(=N/C)C(C)=N>>C/N=C(/C=O)C(C)=N.CC  408  +71
CCC(O)/C(F)=C(\O)C#N>>CC.N#CC(=O)/C(F)=C/O  274  +55
CCO[C@@H](O)O[C@@H](C)[C@@H](N)O>>CC.C[C@H](OC(=O)O)[C@@H](N)O  386  -78
CCC/C=C(\O)C(C)(C)N>>C=CC(=O)C(C)(C)N.CC  268  +51
CCP1C=C(C)C1>>CC.CC1=CP=C1  339  +206
CCC(O)/C(F)=C(\O)C#N>>CC.N#CC(=O)/C(F)=C\O  294  +52
CC[C@@H](NC[SiH3])[C@@H](C)C(C)=N>>CC.CC(=N)C(C)/C=N\C[SiH3]  458  +65
C=CC#CC(N)(C=N)CC>>C=CC#CC(=N)C=N.CC  445  +66